Computed reactions, easiest found (electronic energies, gas phase; products apart; closed-shell steps only; machine-learned potential)

Reactions of O=C1N[C@H](c2ccc(C(F)(F)F)cc2)[C@H]1[C@H]1CO1
* N=Cc1ccc(C(F)(F)F)cc1.O=C=CC1CO1, barrier 2.63 ± 0.05 eV, reaction energy 1.49 ± 0.06 eV  (retro-[2+2] cycloaddition)


Reactions of COc1ccc([C@H]2C(=O)N[C@@H]2[C@H]2CO2)cc1
* COc1ccc([C@@H]2[C@@H]([C@H]3CO3)N2C=O)cc1, barrier 4.21 ± 0.05 eV, reaction energy 0.91 ± 0.05 eV


Reactions of COC[C@H]1C(=O)N[C@@H]1C(F)F
* COC/C=C/C(F)F.N=C=O, barrier 2.41 ± 0.03 eV, reaction energy 0.52 ± 0.03 eV  (retro-[2+2] cycloaddition)
* COCC=C=O.N=CC(F)F, barrier 2.55 ± 0.03 eV, reaction energy 1.70 ± 0.03 eV  (retro-[2+2] cycloaddition)
* COC[C@H]1C(O)=N[C@@H]1C(F)F, barrier 2.88 ± 0.03 eV, reaction energy 0.67 ± 0.03 eV  ([1,3] hydrogen shift)
* COCC1C(=O)N/C1=C\F.F, barrier 3.26 ± 0.03 eV, reaction energy 0.94 ± 0.03 eV  (loss of hydrogen fluoride)


Reactions of C=CC1CC(=O)N1
* C=CC=C.N=C=O, barrier 2.02 ± 0.02 eV, reaction energy 0.33 ± 0.02 eV  (retro-[2+2] cycloaddition)
* C=C/C=[NH+]/C(=C)[O-], barrier 2.03 ± 0.09 eV, reaction energy 1.27 ± 0.02 eV  (ring opening)
* C=C1NC=CCO1, barrier 2.60 ± 0.02 eV, reaction energy 0.47 ± 0.02 eV  ([3,3] sigmatropic shift)
* C=CC1CC(O)=N1, barrier 2.76 ± 0.02 eV, reaction energy 0.68 ± 0.02 eV  ([1,3] hydrogen shift)
* C[C@H]1[C@@H]2CC(=O)N12, barrier 3.30 ± 0.02 eV, reaction energy 0.83 ± 0.02 eV
* C=CC(N)C=C=O, barrier 3.53 ± 0.02 eV, reaction energy 0.74 ± 0.02 eV
* C=CC(C)N=C=O, barrier 4.33 ± 0.02 eV, reaction energy -0.34 ± 0.02 eV


Reactions of CO[C@H]1NC(=O)[C@H]1S(C)(=O)=O
* CO/C=[NH+]/C(=O)C=S(C)(=O)[O-], barrier 1.55 ± 0.03 eV, reaction energy 0.40 ± 0.04 eV  (ring opening)


Reactions of O=C1NCC1C1CCC1
* C=[NH+]/C([O-])=C/C1CCC1, barrier 2.31 ± 0.03 eV, reaction energy 1.54 ± 0.03 eV  (ring opening)
* C=CC1CCC1.N=C=O, barrier 2.32 ± 0.03 eV, reaction energy 0.47 ± 0.03 eV  (retro-[2+2] cycloaddition)
* OC1=NCC1C1CCC1, barrier 2.78 ± 0.03 eV, reaction energy 0.72 ± 0.03 eV  ([1,3] hydrogen shift)
* C=N.O=C=CC1CCC1, barrier 2.90 ± 0.03 eV, reaction energy 1.71 ± 0.03 eV  (retro-[2+2] cycloaddition)
* NCC(=C=O)C1CCC1, barrier 3.56 ± 0.03 eV, reaction energy 0.75 ± 0.03 eV
* N=CC(C=O)C1CCC1, barrier 3.74 ± 0.09 eV, reaction energy 0.57 ± 0.03 eV
* OC1=C(C2CCC2)CN1, barrier 3.89 ± 0.03 eV, reaction energy 1.38 ± 0.03 eV  ([1,3] hydrogen shift)
* O=CN1CC1C1CCC1, barrier 4.20 ± 0.03 eV, reaction energy 0.90 ± 0.03 eV